Easiest reactions found, calculated (gas phase, no zero-point energy; products apart, ions in contact; closed-shell steps only; machine-learned potential)

FC(=S)OC1CC1
  C=CCSC(=O)F   ΔE = -25.5 ± 0.5 kcal/mol, barrier 43.0 ± 0.5 kcal/mol
  C1=CC1.O=C(F)S   ΔE = 32.9 ± 0.5 kcal/mol, barrier 51.4 ± 0.5 kcal/mol
  O=C(F)SC1CC1   ΔE = -19.3 ± 0.5 kcal/mol, barrier 55.0 ± 0.5 kcal/mol  ([1,3] shift of a group)
  O=CCCC(F)=S   ΔE = -16.6 ± 0.5 kcal/mol, barrier 70.7 ± 0.5 kcal/mol
  FC1CC1.O=C=S   ΔE = -14.3 ± 0.5 kcal/mol, barrier 70.8 ± 0.5 kcal/mol
  F[C@@]1(S)O[C@H]2C[C@H]21   ΔE = 18.2 ± 0.5 kcal/mol, barrier 93.9 ± 0.5 kcal/mol

CCOC1(N(C)C)CC1
  C=CC(OCC)N(C)C   ΔE = -6.0 ± 0.6 kcal/mol, barrier 68.7 ± 0.7 kcal/mol
  C/C=C(/OCC)N(C)C   ΔE = -10.5 ± 0.6 kcal/mol, barrier 70.6 ± 0.7 kcal/mol

CCS/N=C/C(CC)N=S
  C=C.CCS/N=C/C=N\S   ΔE = 8.7 ± 2.1 kcal/mol, barrier 38.5 ± 2.1 kcal/mol  (loss of ethylene)
  CCSN1CC(CC)=NS1   ΔE = -21.1 ± 2.1 kcal/mol, barrier 40.4 ± 2.1 kcal/mol
  CCS/N=C/C(CC)=N\S   ΔE = -21.6 ± 2.1 kcal/mol, barrier 49.2 ± 2.1 kcal/mol  ([1,3] hydrogen shift)
  CCS/N=C/C(CC)=[NH+]\[S-]   ΔE = -19.0 ± 2.1 kcal/mol, barrier 49.4 ± 2.1 kcal/mol  ([1,2] hydrogen shift)
  C=C.CCSN/C=C/N=S   ΔE = 20.9 ± 2.1 kcal/mol, barrier 50.7 ± 2.1 kcal/mol  (loss of ethylene)
  CCS/N=C/C(CC)=N/S   ΔE = -24.7 ± 2.1 kcal/mol, barrier 52.2 ± 2.1 kcal/mol  ([1,3] hydrogen shift)
  CCSNC1SN=C1CC   ΔE = -14.7 ± 2.1 kcal/mol, barrier 52.5 ± 2.1 kcal/mol
  C#[N+]SCC.CC/C=N\[S-]   ΔE = 52.0 ± 2.1 kcal/mol, barrier 57.4 ± 2.1 kcal/mol  (dissociation)

O=COC(O)(N=S)/C(O)=C/F
  O=COS/N=C(O)/C(O)=C/F   ΔE = -22.1 ± 2.1 kcal/mol, barrier 14.3 ± 2.2 kcal/mol  ([3,3] sigmatropic shift)
  O=CO[C@@]1(O)C(=O)[C@H](F)N1S   ΔE = -19.6 ± 2.1 kcal/mol, barrier 24.6 ± 2.1 kcal/mol
  O=C=O.OC(=C\F)/C(O)=N/S   ΔE = -46.9 ± 2.1 kcal/mol, barrier 29.6 ± 2.1 kcal/mol  (loss of carbon dioxide)
  O=C1[C@@H](F)[C@@H](O)O[C@@]1(O)N=S   ΔE = -4.9 ± 2.1 kcal/mol, barrier 44.2 ± 2.1 kcal/mol

CC/C(CON)=N\NCCO
  C=C(CC)NNCCO.N=O   ΔE = 32.8 ± 2.1 kcal/mol, barrier 49.1 ± 0.8 kcal/mol
  CCC(=N)CON.N=CCO   ΔE = -1.4 ± 0.8 kcal/mol, barrier 71.4 ± 0.8 kcal/mol
  C=CN/N=C(\CC)CON.O   ΔE = 10.0 ± 0.8 kcal/mol, barrier 73.6 ± 0.8 kcal/mol  (loss of water)
  C=CO.CC/C(CON)=N\N   ΔE = 17.4 ± 0.8 kcal/mol, barrier 80.8 ± 0.8 kcal/mol

NOC1=CCC=C=N1
  C#C/N=C(\C=C)ON   ΔE = -14.9 ± 0.6 kcal/mol, barrier 24.9 ± 0.6 kcal/mol  (ring opening)
  NOC1=N[C]CC=C1   ΔE = 5.0 ± 2.1 kcal/mol, barrier 39.3 ± 0.6 kcal/mol  ([1,6] hydrogen shift)
  NOC1=N[C]C=CC1   ΔE = 2.0 ± 0.6 kcal/mol, barrier 45.0 ± 0.6 kcal/mol  ([1,6] hydrogen shift)
  C1=CCC=C=[N+]=1.N[O-]   ΔE = 72.1 ± 2.1 kcal/mol, barrier 77.6 ± 2.1 kcal/mol  (dissociation)

O=C(CO)C1(O)SS1
  O=C1COSC1(O)S   ΔE = 12.8 ± 0.6 kcal/mol, barrier 54.8 ± 2.1 kcal/mol
  OC1(C2(O)SS2)CO1   ΔE = 22.1 ± 0.6 kcal/mol, barrier 64.4 ± 0.6 kcal/mol
  O/C=C(/O)C1(O)SS1   ΔE = 12.6 ± 0.6 kcal/mol, barrier 74.2 ± 0.6 kcal/mol  ([1,3] hydrogen shift)
  O=C(CO)C(=S)SO   ΔE = 4.0 ± 0.6 kcal/mol, barrier 78.0 ± 2.1 kcal/mol

CC1(N=C=C=S)CO1
  CC1=NC(=C=S)CO1   ΔE = -50.2 ± 2.1 kcal/mol, barrier 35.9 ± 2.1 kcal/mol  ([1,3] shift of a group)
  CC(=O)CC(=S)C#N   ΔE = -61.5 ± 2.1 kcal/mol, barrier 40.8 ± 2.1 kcal/mol
  C=C1CO1.N#CC=S   ΔE = 1.3 ± 2.1 kcal/mol, barrier 42.6 ± 2.1 kcal/mol
  C=C(C)OC(=S)C#N   ΔE = -48.4 ± 2.1 kcal/mol, barrier 46.0 ± 2.1 kcal/mol

C=C1N[C@@H](F)C(=N)[C@@H]1NC
  C=C1N=CC(=N)C1NC.F   ΔE = 11.3 ± 0.7 kcal/mol, barrier 44.1 ± 0.7 kcal/mol  (loss of hydrogen fluoride)
  C=N.CC1=CC(=N)C(F)N1   ΔE = 11.0 ± 0.7 kcal/mol, barrier 55.0 ± 0.7 kcal/mol
  CN[C@H]1C(=N)[C@H](F)N=C1C   ΔE = -2.9 ± 0.7 kcal/mol, barrier 68.5 ± 0.7 kcal/mol  ([1,3] hydrogen shift)
  C=C(NCF)C(C#N)NC   ΔE = -0.2 ± 0.7 kcal/mol, barrier 97.0 ± 0.8 kcal/mol

CP1C(=O)CC1O
  C/P=C(\O)CC=O   ΔE = 1.1 ± 0.5 kcal/mol, barrier 28.1 ± 0.5 kcal/mol
  C=CO.CP=C=O   ΔE = 18.3 ± 0.5 kcal/mol, barrier 37.5 ± 0.5 kcal/mol  (retro-[2+2] cycloaddition)
  C=C(O)P(C)C=O   ΔE = 3.7 ± 0.5 kcal/mol, barrier 38.2 ± 0.5 kcal/mol
  C/P=C/O.C=C=O   ΔE = 27.2 ± 0.5 kcal/mol, barrier 45.3 ± 0.5 kcal/mol  (retro-[2+2] cycloaddition)
  C/P=C/CC(=O)O   ΔE = -17.2 ± 0.5 kcal/mol, barrier 58.9 ± 0.5 kcal/mol
  CP1C(O)=CC1O   ΔE = 9.2 ± 0.5 kcal/mol, barrier 74.8 ± 0.5 kcal/mol  ([1,3] hydrogen shift)
  CC(=O)P(C)C=O   ΔE = -7.6 ± 0.5 kcal/mol, barrier 84.0 ± 0.5 kcal/mol

CC1=NCN[C@@H](CN)[C@@H]1C
  CC1=C(C)C(CN)[NH2+]C[N-]1   ΔE = 37.4 ± 0.8 kcal/mol, barrier 67.0 ± 0.7 kcal/mol  (hydrogen shift)
  C=N[C@H](C)[C@@H](C)C(=N)CN   ΔE = 12.9 ± 0.7 kcal/mol, barrier 71.3 ± 0.8 kcal/mol
  CC/C(C)=N\C/N=C\CN   ΔE = 21.2 ± 0.7 kcal/mol, barrier 111.0 ± 0.7 kcal/mol

C/C(=C/O)C1(Cl)NC1(C)C
  C/C(C=O)=C(\Cl)C(C)(C)N   ΔE = -7.2 ± 0.7 kcal/mol, barrier 25.3 ± 0.7 kcal/mol
  C/C(C=O)=C1/NC1(C)C.Cl   ΔE = 19.4 ± 0.7 kcal/mol, barrier 28.8 ± 0.7 kcal/mol  (loss of hydrogen chloride)
  C=C(C)N/C(Cl)=C(/C)CO   ΔE = 2.2 ± 0.7 kcal/mol, barrier 53.7 ± 0.7 kcal/mol
  C/C(C=O)=C(\Cl)NC(C)C   ΔE = -17.4 ± 0.7 kcal/mol, barrier 77.0 ± 0.7 kcal/mol